Computed activation energies (gas phase, no zero-point energy; closed-shell steps only)

**OCCc1cc(C2CC2)on1**
→ C=C1C=C(C2CC2)ON1.C=O: barrier 49.9 ± 0.8 kcal/mol
→ C=CCc1cc(CCO)no1: barrier 65.8 ± 2.1 kcal/mol
→ C=Cc1cc(C2CC2)on1.O: barrier 70.3 ± 0.8 kcal/mol
→ C=C(C)c1cc(CCO)no1: barrier 72.3 ± 2.1 kcal/mol
→ OCCC1=NOC2(C1)[C@H]1C[C@@H]12: barrier 89.4 ± 0.8 kcal/mol
→ C=O.Cc1cc(C2CC2)on1: barrier 94.5 ± 0.8 kcal/mol
→ OCC/C(C=C=C1CC1)=N/O: barrier 115.4 ± 0.8 kcal/mol
**CSc1ccno1**
→ CSC(=O)C=C=N: barrier 52.7 ± 0.5 kcal/mol
→ CO/N=C\C=C=S: barrier 76.0 ± 0.5 kcal/mol
**CS(=O)c1cc([N+](=O)[O-])on1**
→ CS(=O)c1cc(ON=O)on1: barrier 60.0 ± 0.8 kcal/mol
**CC(=O)Nc1cc(C(N)=O)on1**
→ C/C(O)=N\c1cc(C(N)=O)on1: barrier 43.1 ± 0.8 kcal/mol
→ CC(=O)Nc1cc(C(=N)O)on1: barrier 49.6 ± 0.8 kcal/mol
→ CC(=O)/N=c1\cc(C(N)=O)o[nH]1: barrier 67.0 ± 0.8 kcal/mol
→ C.NC(=O)c1cc(N=C=O)no1: barrier 86.3 ± 0.8 kcal/mol
**O=[N+]([O-])c1ccno1**
→ N=C=CC(=O)[N+](=O)[O-]: barrier 53.9 ± 2.1 kcal/mol
→ O=NOc1ccno1: barrier 60.6 ± 0.6 kcal/mol
**FC(F)(F)Oc1cc(Oc2ccccc2)no1**
→ FC(F)(F)Oc1onc2c1C1C=CCC=C1O2: barrier 99.9 ± 1.2 kcal/mol
**FC(F)(F)Oc1ccno1**
→ N=C=CC(=O)OC(F)(F)F: barrier 48.7 ± 2.1 kcal/mol
→ Fc1ccno1.O=C(F)F: barrier 80.5 ± 0.7 kcal/mol
→ O=C=C/C=N\OC(F)(F)F: barrier 87.9 ± 0.8 kcal/mol
**C#Cc1cc(COC)on1**
→ C#CC1=NOC(=C)C1.C=O: barrier 61.5 ± 0.7 kcal/mol
→ C.C#Cc1cc(C=O)on1: barrier 90.2 ± 2.1 kcal/mol
→ COCC(=O)C1C=C1C#N: barrier 132.1 ± 0.7 kcal/mol
**COc1cc(OC(F)(F)F)on1**
→ Cn1oc(OC(F)(F)F)cc1=O: barrier 64.7 ± 0.8 kcal/mol
→ CO/C(C=C=O)=N/OC(F)(F)F: barrier 86.3 ± 0.8 kcal/mol
→ COC1=C=C(OC(F)(F)F)ON1: barrier 109.6 ± 0.8 kcal/mol
**C#CCc1ccno1**
→ C#CCC(=O)C=C=N: barrier 59.2 ± 0.6 kcal/mol
→ C1=CC2C=NOC2=C1: barrier 69.7 ± 0.6 kcal/mol
**Cc1ccc(-c2ccno2)cc1**
→ Cc1ccc(C(=O)C=C=N)cc1: barrier 60.8 ± 0.8 kcal/mol
**c1cc(-c2ccno2)ccn1**
→ N=C=CC(=O)c1ccncc1: barrier 61.1 ± 0.8 kcal/mol